Calculated barriers (gas phase, no zero-point energy; closed-shell steps only)

product, barrier (kJ/mol)

Reactions of C=N[C@]1(C)C[C@](C)(O)C1
C=C(C)CC(C)=O.C=N	234 ± 3
C[C@]12C[C@](C)(C1)OCN2	237 ± 3
C=N.CC1=CC(C)(O)C1	287 ± 3
C=NC1(C)C=C(C)C1.O	313 ± 3  (loss of water)
C=NC(C)(C)CC(C)=O	322 ± 3

* * *

Reactions of CSCCC[SiH3]
C=CC[SiH3].CS	293 ± 2  (loss of methanethiol)
C=S.CCC[SiH3]	332 ± 9
CSC1CC[SiH2]1.[H][H]	350 ± 2  (loss of hydrogen)
C=C[SiH3].CSC	354 ± 9
C.[SiH3]C/C=C/S	358 ± 9  (loss of methane)
CSCC1C[SiH2]1.[H][H]	397 ± 2  (loss of hydrogen)